Isomers by computed energy, kJ/mol (electronic energies, gas phase; best shapes found; ±2 kJ/mol)

C=N/C=N\[SiH](O)CO  0
C=NCN1OC[SiH]1O  192
C1NCN2OC[SiH]2O1  192
C=N/C=N\OC[SiH2]O  237
C=NC[NH+]1O[CH-][SiH]1O  431

C=C(SC)C(N)=O  0
CSC1CNC1=O  30
CSC(=C=O)CN  87

CC[BH-]1[S+]=C1CCC=O  0
CCBC(=S)C/C=C/O  38
CC[BH-](C#[S+])C/C=C/O  99

CO[SiH2]N(C)C(C)(C)N  0
C[SiH2]OC(C)(N)N(C)C  27
C[SiH2]ON(C)C(C)(C)N  153

C=NP(S)C(C)/N=C(/C)S  0
C/C=N/C(C)(S)C/N=P/S  11
C=NP(S)C(C)NC(=C)S  46

CC(CS)C(N)=O  0
CCC(S)C(N)=O  4
CCC(S)C(=N)O  56
CC[C@H]1S[C@@]1(N)O  99